Calculated reactions, lowest barriers found (gas phase, electronic energies; relative to separate molecules; products in contact; from a machine-learned potential)

C=P.O=[N+]([O-])OCC1CC1
* C1ON(OCC2CC2)OP1, barrier 68 ± 3 kJ/mol, ΔE -96 ± 3 kJ/mol
* C=[PH+]OCC1CC1.O=N[O-], barrier 106 ± 3 kJ/mol, ΔE -2 ± 9 kJ/mol
* O=NOCPOCC1CC1, barrier 127 ± 4 kJ/mol, ΔE -224 ± 3 kJ/mol